Calculated reaction energies (electronic energies, gas phase; products apart; closed-shell steps only; from a machine-learned potential, ±0.7 kcal/mol)

C=C1SCCC(=C=O)C1C
→ C[C@@H]1[C@]23CC(=O)[C@]12CCS3: energy change +9.7 kcal/mol
→ C[C@@H]1[C@@]23CC(=O)[C@@]12CCS3: energy change +9.6 kcal/mol
→ C[C@@H]1C(=C=O)CC[C@]12CS2: energy change +0.3 kcal/mol
→ C#CC(C)C(=C=O)CCS: energy change +35.3 kcal/mol

CC#CC(=O)C1=CCN1
→ C=CC(=N)C(=O)C#CC: energy change -17.4 kcal/mol  (ring opening)
→ C/C=C1\C(=O)C12C=CN2: energy change +23.8 kcal/mol
→ C1=CNC1.C=C=C=C=O: energy change +38.2 kcal/mol

CCN(C=O)[C@@]1(C)C[Si@@H]1C
→ C=C(C)[SiH](C)O/C=N/CC: energy change -33.0 kcal/mol
→ C=C.C[Si@H]1C[C@]1(C)/N=C/O: energy change +35.0 kcal/mol  (loss of ethylene)
→ C=C1C[SiH]1C.CC/N=C/O: energy change +39.1 kcal/mol
→ C=C1C[SiH]1C.CC/N=C\O: energy change +42.6 kcal/mol
→ C=[SiH]C(C)(C)N(C=O)CC: energy change +19.8 kcal/mol
→ CC1=C[SiH]1C.CCNC=O: energy change +21.0 kcal/mol

C[C@@H]1O[C@H](N)C(=O)C1(C)C
→ CC(O)C(C)(C)C(=O)C=N: energy change +11.9 kcal/mol
→ CC(N)C(C)(C)C(=O)C=O: energy change +9.4 kcal/mol
→ C[C@@H]1O[C@@H]2N[C@]2(O)C1(C)C: energy change +25.6 kcal/mol
→ C=CC(C)(C)C(=O)C(N)O: energy change +13.0 kcal/mol
→ CC(OC=N)C(C)(C)[C]O: energy change +63.9 kcal/mol
→ CC1OC(N)=C(O)C1(C)C: energy change +9.8 kcal/mol  ([1,3] hydrogen shift)

C/C=C(/C)SC=S
→ C=C[C@@]1(C)S[C@H]1S: energy change +4.5 kcal/mol
→ CC(=S)C(C)C=S: energy change +1.4 kcal/mol  ([1,3] shift of a group)
→ C=C[C-](C)[S+]1CS1: energy change +30.6 kcal/mol
→ C=CC(C)=S.C=S: energy change +28.1 kcal/mol
→ C=C=CC.S=CS: energy change +37.0 kcal/mol

CC[C@@](C)(OC)[C@H]1C[SiH2]1
→ C=C(CC)C1C[SiH2]1.CO: energy change +15.9 kcal/mol  (loss of methanol)
→ CCC(C)(OC)C(C)=[SiH2]: energy change +8.8 kcal/mol
→ C/C=C(\C)C1C[SiH2]1.CO: energy change +15.2 kcal/mol  (loss of methanol)